Calculated reaction energies (gas phase, no zero-point energy; relative to separate molecules; machine-learned potential, ±0.03 eV)

{"reactant": "FC1=NOCO1.N=C=C=COO", "reactions_ev": [{"product": "N#C/C(=C/OO)C1(F)NOCO1", "reaction_energy": -2.32, "type": "addition"}]}

{"reactant": "C#CC(C#C)=NN", "reactions_ev": [{"product": "C#CC(=C=C)N=N", "reaction_energy": 0.32, "type": "[1,5] hydrogen shift"}]}